Calculated start, saddle point and product (gas phase, no zero-point energy; machine-learned potential, ±0.5 kcal/mol)

CC(Br)C(=S)C#CNS → CC(Br)C(S)=C=C=NS ([1,5] hydrogen shift)

15
reactant, positions in Å
C -1.309 2.539 0.596
C -0.345 1.405 0.361
Br 1.190 1.590 1.574
C -0.898 0.009 0.566
S -2.350 -0.286 1.260
C -0.077 -1.031 0.098
C 0.649 -1.924 -0.292
N 1.438 -2.907 -0.703
S 2.924 -2.635 -1.467
H -2.147 2.456 -0.095
H -1.701 2.512 1.609
H -0.802 3.487 0.432
H 0.107 1.457 -0.627
H 1.107 -3.854 -0.638
H 2.477 -2.477 -2.725

15
transition state, 36.7 kcal/mol above the reactant
C -1.453 2.188 0.799
C -0.124 1.762 0.220
Br 1.293 2.022 1.557
C -0.031 0.332 -0.215
S -0.963 -0.899 0.498
C 0.835 -0.111 -1.197
C 1.313 -1.282 -1.290
N 1.017 -2.463 -0.886
S 2.161 -3.702 -0.581
H -2.234 2.045 0.051
H -1.701 1.597 1.677
H -1.417 3.238 1.078
H 0.181 2.394 -0.608
H 0.004 -2.090 -0.120
H 1.383 -4.691 -1.037

15
product, -0.7 kcal/mol relative to the reactant
C -1.159 2.291 0.323
C -0.021 1.341 0.636
Br 0.738 1.793 2.392
C -0.410 -0.110 0.631
S -1.793 -0.536 1.632
C 0.248 -0.992 -0.105
C 0.874 -1.845 -0.800
N 1.416 -2.761 -1.444
S 2.766 -2.403 -2.417
H -1.562 2.056 -0.663
H -1.959 2.203 1.054
H -0.798 3.317 0.325
H 0.808 1.469 -0.052
H -1.803 -1.823 1.273
H 2.919 -3.662 -2.839

Changing bonds at start, saddle and product (Å; atoms numbered as listed): N8–H14 1.00, 1.32, 4.32; S5–H14 5.32, 1.65, 1.34


CS/C(N)=C\O → C.NC(=S)C=O (loss of methane)

13
reactant, positions in Å
C -0.201 -1.505 1.233
S -1.225 -0.854 -0.111
C -0.352 0.633 -0.476
N -0.835 1.822 0.120
C 0.639 0.600 -1.380
O 1.020 -0.493 -2.088
H -0.629 -2.465 1.513
H 0.823 -1.647 0.901
H -0.229 -0.841 2.093
H -0.870 1.753 1.127
H -0.281 2.626 -0.141
H 1.215 1.480 -1.631
H 0.399 -1.200 -1.859

13
transition state, 57.8 kcal/mol above the reactant
C 0.969 -2.124 0.434
S -1.715 -0.491 0.298
C -0.974 0.914 -0.193
N -1.360 2.157 0.231
C 0.175 0.834 -1.021
O 0.645 -0.310 -1.417
H 0.219 -2.899 0.417
H 1.886 -2.322 -0.106
H 1.068 -1.576 1.361
H -2.034 2.181 0.976
H -0.688 2.904 0.214
H 0.795 1.707 -1.205
H 0.488 -1.070 -0.684

13
product, -1.6 kcal/mol relative to the reactant
C 1.203 -2.565 0.692
S -2.013 -0.145 0.019
C -1.154 1.190 -0.351
N -1.409 2.432 0.101
C 0.058 1.159 -1.262
O 0.488 0.165 -1.776
H 0.568 -3.437 0.822
H 2.166 -2.876 0.297
H 1.348 -2.082 1.656
H -2.193 2.580 0.711
H -0.854 3.219 -0.183
H 0.540 2.142 -1.427
H 0.728 -1.873 0.003

Bond lengths, start to saddle to product (Å; atoms in order): C1–S2 1.81, 3.14, 4.08; O6–H13 0.97, 1.07, 2.72; C1–H13 3.17, 1.61, 1.09


C=COC#CC(=O)C=O → C#C.O=C=CC(=O)C=O (loss of acetylene)

13
reactant, positions in Å
C -2.670 0.344 0.374
C -2.397 -0.947 0.450
O -1.122 -1.510 0.303
C -0.142 -0.701 0.077
C 0.782 0.047 -0.135
C 1.908 0.892 -0.390
O 1.854 2.102 -0.495
C 3.266 0.214 -0.540
O 3.428 -0.975 -0.459
H -3.692 0.660 0.503
H -1.908 1.084 0.187
H -3.104 -1.738 0.633
H 4.081 0.929 -0.732

13
transition state, 39.1 kcal/mol above the reactant
C -2.304 0.254 0.324
C -2.499 -0.977 0.468
O -0.746 -1.921 0.281
C 0.051 -1.046 0.075
C 0.378 0.172 -0.089
C 1.458 1.068 -0.337
O 1.381 2.279 -0.437
C 2.842 0.428 -0.491
O 3.056 -0.752 -0.415
H -2.899 1.147 0.335
H -1.081 0.483 0.111
H -2.980 -1.914 0.631
H 3.626 1.179 -0.681

13
product, -12.1 kcal/mol relative to the reactant
C -3.294 0.292 0.475
C -3.061 -0.886 0.546
O 0.011 -2.029 0.161
C 0.257 -0.915 0.025
C 0.387 0.405 -0.111
C 1.644 1.067 -0.362
O 1.791 2.268 -0.490
C 2.862 0.165 -0.467
O 2.774 -1.032 -0.347
H -3.519 1.329 0.415
H -0.524 0.975 -0.021
H -2.850 -1.926 0.609
H 3.809 0.688 -0.659

Changing bonds at start, saddle and product (Å; atoms numbered as listed): C1–H11 1.08, 1.26, 2.90; C2–O3 1.40, 2.00, 3.30; C5–H11 2.90, 1.51, 1.08